Easiest reactions found, calculated (gas phase, no zero-point energy; reactants and products apart; ±0.6 kcal/mol)

# CSC(=O)CS
- CSC1(O)CS1: activation energy 36.3 kcal/mol, reaction energy +18.2 kcal/mol
- CS.O=C1CS1: activation energy 47.9 kcal/mol, reaction energy +33.8 kcal/mol  (loss of methanethiol)
- COC(=S)CS: activation energy 64.4 kcal/mol, reaction energy +13.2 kcal/mol  ([1,3] shift of a group)
- CS.O=C=CS: activation energy 65.1 kcal/mol, reaction energy +35.1 kcal/mol  (loss of methanethiol)
- CS/C(O)=C\S: activation energy 66.4 kcal/mol, reaction energy +19.1 kcal/mol  ([1,3] hydrogen shift)
- CS/C(O)=C/S: activation energy 68.2 kcal/mol, reaction energy +15.0 kcal/mol  ([1,3] hydrogen shift)
- CSCC(=O)S: activation energy 77.4 kcal/mol, reaction energy +1.4 kcal/mol
- C=S.CSC=O: activation energy 107.8 kcal/mol, reaction energy +31.5 kcal/mol

* * *

# B[C@H]1C=N[C@H]2C[C@@H]1O2
- [BH2-]1C[C@@H]2N=C[C@H]1C=[O+]2: activation energy 26.7 kcal/mol, reaction energy -20.1 kcal/mol  ([1,3] shift of a group)
- BC1=CCC(O)N=C1: activation energy 42.0 kcal/mol, reaction energy -24.3 kcal/mol
- B/C=C/N=C\CC=O: activation energy 47.2 kcal/mol, reaction energy -8.0 kcal/mol
- O=CC1[BH2-]CC=[N+]=C1: activation energy 48.8 kcal/mol, reaction energy -13.6 kcal/mol

* * *

# C=P.CCc1ccc[nH]1
- CC[C@]12C=C[C@H](N1)PC2: activation energy 10.6 kcal/mol, reaction energy -13.2 kcal/mol  ([4+2] cycloaddition)
- C/C=C1\NC=CC1PC: activation energy 22.1 kcal/mol, reaction energy -9.7 kcal/mol  (addition)
- CCC1=CC(PC)C=N1: activation energy 28.0 kcal/mol, reaction energy -16.9 kcal/mol  (addition)
- CCC1=NC=CC1PC: activation energy 29.3 kcal/mol, reaction energy -17.8 kcal/mol  (addition)
- C/C=C1\NC=CC1CP: activation energy 30.2 kcal/mol, reaction energy -4.6 kcal/mol  (addition)
- CCC1=NC=CC1CP: activation energy 34.5 kcal/mol, reaction energy -9.9 kcal/mol  (addition)
- CCC1=CC(CP)C=N1: activation energy 37.0 kcal/mol, reaction energy -9.2 kcal/mol  (addition)
- C=PC1(CC)C=CCN1: activation energy 37.4 kcal/mol, reaction energy +3.8 kcal/mol  (addition)